Calculated reactions, lowest barriers found (electronic energies, gas phase; products apart, ions in contact; closed-shell steps only)

Reactions of C#C[C@@](C)(C(C)C)[C@@H](C)CO
* C=C=C(C)C(C)CO.C=CC, Ea = 61.3 ± 0.4 kcal/mol, reaction energy +18.8 ± 0.4 kcal/mol
* C/C=C\O.C=C=C(C)C(C)C, Ea = 62.6 ± 0.4 kcal/mol, reaction energy +14.9 ± 0.5 kcal/mol
* C#CC(C)(C(=C)C)C(C)C.O, Ea = 71.1 ± 0.4 kcal/mol, reaction energy +8.3 ± 0.4 kcal/mol
Reactions of CNC1(ON)CCCC1=O
* CNC1=C(O)CCC1.N=O, Ea = 40.3 ± 0.7 kcal/mol, reaction energy +39.6 ± 0.7 kcal/mol
* C/N=C1\CCCC1=O.NO, Ea = 45.9 ± 0.7 kcal/mol, reaction energy +19.1 ± 0.7 kcal/mol
* CNC1=CCCC1=O.NO, Ea = 47.5 ± 0.7 kcal/mol, reaction energy +9.0 ± 0.7 kcal/mol
* CN1[C@@]2(O)CCC[C@@]12ON, Ea = 61.0 ± 0.7 kcal/mol, reaction energy +25.8 ± 0.7 kcal/mol
* CCCC(=O)/C(=N/C)ON, Ea = 103.8 ± 0.7 kcal/mol, reaction energy +9.3 ± 0.7 kcal/mol
Reactions of CCC#C/C=C(/C)O
* CCC=C=CC(C)=O, Ea = 38.7 ± 0.3 kcal/mol, reaction energy -4.3 ± 0.3 kcal/mol
* C=C(O)C=C=CCC, Ea = 84.0 ± 0.4 kcal/mol, reaction energy +6.8 ± 0.3 kcal/mol
* C=C=CC#CCC.O, Ea = 87.5 ± 0.3 kcal/mol, reaction energy +37.3 ± 0.3 kcal/mol
* C.CCC#CC=C=O, Ea = 95.8 ± 0.3 kcal/mol, reaction energy +22.3 ± 0.3 kcal/mol
Reactions of CC#CN1C(O[B-]2(C#N)CC2)=C=[S+]N1C
* CC#CN1N(C)S[C]C12CCB(C#N)O2, Ea = 14.2 ± 1.1 kcal/mol, reaction energy -43.4 ± 1.1 kcal/mol
Reactions of OCCC1COCNO1
* N=COCC(O)CCO, Ea = 61.8 ± 2.1 kcal/mol, reaction energy -34.6 ± 0.6 kcal/mol
* [O-][NH+]1COCC1CCO, Ea = 66.3 ± 2.1 kcal/mol, reaction energy +18.5 ± 0.6 kcal/mol
* C=NOC(CO)CCO, Ea = 70.3 ± 0.7 kcal/mol, reaction energy +4.5 ± 0.6 kcal/mol
* C=CC1COCNO1.O, Ea = 74.7 ± 0.6 kcal/mol, reaction energy +16.1 ± 0.6 kcal/mol
* OC/C=C/COCNO, Ea = 77.6 ± 0.6 kcal/mol, reaction energy +18.6 ± 0.6 kcal/mol
* N[C@@H]1OC[C@H](CCO)O1, Ea = 79.4 ± 0.6 kcal/mol, reaction energy -38.1 ± 0.6 kcal/mol
* OCC/C=C/OCNO, Ea = 85.5 ± 0.6 kcal/mol, reaction energy +15.3 ± 0.6 kcal/mol
* OCCC1(O)COCN1, Ea = 88.1 ± 2.1 kcal/mol, reaction energy -37.7 ± 0.6 kcal/mol
* C=C(CCO)ONCO, Ea = 88.2 ± 0.6 kcal/mol, reaction energy +11.8 ± 0.6 kcal/mol
Reactions of CC(C)=NSC(C)C
* C=CC.CC(C)N=S, Ea = 63.5 ± 0.6 kcal/mol, reaction energy +47.7 ± 2.1 kcal/mol
Reactions of CS(=O)(=O)CS(=O)[O-]
* CS(=O)([O-])=CS(=O)O, Ea = 39.7 ± 0.6 kcal/mol, reaction energy +19.4 ± 0.6 kcal/mol
* CS(=O)[O-].O=S1CO1, Ea = 51.2 ± 0.6 kcal/mol, reaction energy +39.5 ± 0.6 kcal/mol
* C=S=O.CS(=O)(=O)[O-], Ea = 56.1 ± 0.6 kcal/mol, reaction energy -3.0 ± 0.6 kcal/mol
* COS(=O)CS(=O)[O-], Ea = 74.6 ± 0.8 kcal/mol, reaction energy +21.3 ± 0.6 kcal/mol
Reactions of C=C(C)C(C)=S
* CC1=C(C)SC1, Ea = 32.4 ± 0.4 kcal/mol, reaction energy +2.5 ± 0.4 kcal/mol
* C[C@@]12C[C@]1(C)S2, Ea = 56.0 ± 0.4 kcal/mol, reaction energy +24.6 ± 0.4 kcal/mol
* C=C(C)C(=C)S, Ea = 58.6 ± 0.5 kcal/mol, reaction energy +5.4 ± 0.4 kcal/mol
* CC(C)=C1CS1, Ea = 65.8 ± 0.4 kcal/mol, reaction energy +10.0 ± 0.4 kcal/mol